Easiest reactions found, calculated (gas phase, electronic energies; closed-shell steps only; machine-learned potential, ±0.7 kcal/mol)

{"reactant": "C=C1CCB(C(=C)O)ON1", "reactions_kcal_mol": [{"product": "[CH-]=C1CCB(C(=C)O)O[NH2+]1", "reaction_energy": 74, "barrier": 79, "type": "[1,3] hydrogen shift"}, {"product": "C=C1[NH2+]O[B-]2(C(=C)O)CC12", "reaction_energy": 50, "barrier": 81}]}